Computed reactions, easiest found (electronic energies, gas phase; reactants and products apart; closed-shell steps only; machine-learned potential)

reaction, barrier, reaction energy (kcal/mol)
CC1=C(O)C1.NOC(=O)NS>>CC1=C(OC(O)(NS)ON)C1  31.4 ± 0.8  +4.8 ± 0.8
CC1=C(O)C1.NOC(=O)NS>>C[C@@]1(O[C@H](NS)ON)C=C1O  51.0 ± 0.8  +7.5 ± 0.8
CC1=C(O)C1.NOC(=O)NS>>C[C@@]1(O[C@@H](NS)ON)CC1=O  67.8 ± 0.8  -5.0 ± 0.8
C=CN(C)C([SiH2]CF)C(=C)F>>C/N=C\CC/C(F)=C/[SiH2]CF  36.1 ± 0.8  -11.1 ± 0.8
C=CN(C)C([SiH2]CF)C(=C)F>>C=C=CN(C)C=C.FC[SiH2]F  44.4 ± 0.8  -11.0 ± 0.8
C=CN(C)C([SiH2]CF)C(=C)F>>C/C(F)=C\[SiH2]CF.C=CN=C  50.6 ± 0.8  +9.6 ± 0.8
C=CN(C)C([SiH2]CF)C(=C)F>>C=CN(C)[C@@H](C(=C)F)[Si@@H](C)F  52.1 ± 0.8  -63.0 ± 0.8
C=CN(C)C([SiH2]CF)C(=C)F>>C/C(F)=C\[SiH2]CF.C=C=NC  58.1 ± 0.8  +14.5 ± 0.8
C=CN(C)C([SiH2]CF)C(=C)F>>C[C@@H]1C=C(F)[C@@H]([SiH2]CF)N1C  70.5 ± 0.8  -12.1 ± 0.8
C/C=N\C=C=S>>C=C/N=C\C=S  31.5 ± 0.4  -2.0 ± 0.4
O=NC1(Cl)C=C1.SC1=CCCS1>>O=N[C@@]1(Cl)C[C@@H]1[C@@H]1CCSC1=S  15.4 ± 0.9  -57.9 ± 0.8
O=NC1(Cl)C=C1.SC1=CCCS1>>ClC1C=C1.O=NSC1=CCCS1  38.7 ± 0.8  -1.6 ± 0.8
C[C@@]1(Cl)CCNOC[C@@]1(C)Cl>>C=C1CCNOCC1(C)Cl.Cl  53.8 ± 0.8  +17.5 ± 0.8
C[C@@]1(Cl)CCNOC[C@@]1(C)Cl>>CC1=CONCCC1(C)Cl.Cl  58.5 ± 0.8  +16.0 ± 0.8
C[C@@]1(Cl)CCNOC[C@@]1(C)Cl>>C[C@@](Cl)(CO)[C@](C)(Cl)CC=N  63.7 ± 2.2  -27.4 ± 0.8
C[C@@]1(Cl)CCNOC[C@@]1(C)Cl>>C[C@@](Cl)(C=O)[C@](C)(Cl)CCN  64.6 ± 2.1  -30.4 ± 0.8
C[C@@]1(Cl)CCNOC[C@@]1(C)Cl>>CC1=CCNOCC1(C)Cl.Cl  67.9 ± 0.8  +20.1 ± 0.8
C[C@@]1(Cl)CCNOC[C@@]1(C)Cl>>C[C@@]1(Cl)CO[C@H](N)C[C@@]1(C)Cl  75.6 ± 0.8  -45.6 ± 0.8
CN=C=C(NN)C(C)C>>C/N=C(\N)C(=N)C(C)C  42.3 ± 2.1  -53.1 ± 0.6
CN=C=C(NN)C(C)C>>C/N=C/[C@@]1(NN)C[C@@H]1C  51.9 ± 0.7  -6.4 ± 0.6
CN=C=C(NN)C(C)C>>C=CC.CNC#CNN  67.6 ± 0.6  +40.3 ± 0.6